Calculated reactions and barriers (gas phase, electronic energies; reactants and products apart; closed-shell steps only)

reactant: C[Si](C)(C)/C=C/[CH:1]1O[CH2:2]1
product: C[Si](C)(C)/C=C/[CH-:1][O+]=[CH2:2]
bonds: broken C1–C2
barrier: 207 ± 9 kJ/mol
reaction energy: +154 ± 9 kJ/mol

reactant: C[Si](C)(C)/C=C/[CH:1]1[CH2:2][O:3]1
product: C[Si](C)(C)/C=C/[CH2:1][CH:2]=[O:3]
bonds: broken C1–O3, C2–H4; formed C1–H4
barrier: 207 ± 9 kJ/mol
reaction energy: -86 ± 3 kJ/mol

reactant: C[Si](C)(C)/[CH:1]=C/[CH:2]1[CH2:3][O:4]1
product: C[Si](C)(C)[CH2:1]/C=[CH:2]\[CH:3]=[O:4]
bonds: broken C2–O4, C3–H5; formed C1–H5
barrier: 264 ± 9 kJ/mol
reaction energy: -103 ± 3 kJ/mol

reactant: C[Si](C)(C)/C=C/[CH:1]1[CH2:2][O:3]1
product: C[Si](C)(C)/C=C/[C:1]([CH3:2])=[O:3]
bonds: broken C1–H4, C2–O3; formed C2–H4
barrier: 266 ± 9 kJ/mol
reaction energy: -123 ± 3 kJ/mol

* * *

reactant: C=C1S[CH:1]=[C:2]1N.OC1O[CH:4]=C[NH:3]1
product: C=C1S[CH2:1][C@@:2]1(N)[C@@H:4]1C=[N:3][C@@H](O)O1
bonds: broken N3–H5; formed C1–H5, C2–C4
barrier: 105 ± 4 kJ/mol
reaction energy: -145 ± 4 kJ/mol

reactant: C1=COC([OH:3])N1.NC1=CS[C:2]1=[CH2:1]
product: NC1=CS[C@@:2]1([CH3:1])[O:3][C@@H]1NC=CO1
bonds: broken O3–H4; formed C1–H4, C2–O3
barrier: 208 ± 4 kJ/mol
reaction energy: -89 ± 4 kJ/mol

* * *

reactant: CC(C)(C)[CH:1]=[CH2:2].C[SH:3]
product: CC(C)(C)[CH:1]([CH3:2])[S:3]C
bonds: broken S3–H4; formed C1–S3, C2–H4
barrier: 178 ± 3 kJ/mol
reaction energy: -95 ± 2 kJ/mol

reactant: CC(C)(C)[CH:1]=[CH2:2].C[SH:3]
product: CC(C)(C)[CH2:1][CH2:2][S:3]C
bonds: broken S3–H4; formed C1–H4, C2–S3
barrier: 195 ± 2 kJ/mol
reaction energy: -95 ± 2 kJ/mol

reactant: CC(C)(C)[CH:1]=[CH2:2].S[CH3:3]
product: CC(C)(C)[CH2:1][CH2:2][CH2:3]S
bonds: broken C3–H4; formed C1–H4, C2–C3
barrier: 366 ± 2 kJ/mol
reaction energy: -100 ± 2 kJ/mol

reactant: CC(C)(C)[CH:1]=[CH2:2].S[CH3:3]
product: CC(C)(C)[CH:1]([CH3:2])[CH2:3]S
bonds: broken C3–H4; formed C1–C3, C2–H4
barrier: 370 ± 2 kJ/mol
reaction energy: -96 ± 2 kJ/mol

* * *

reactant: CC[C@H:3]([C@:2](C)(C#N)N=[CH2:1])[CH3:4]
product: C/[C:2](C#N)=N/[CH3:1].CC[CH:3]=[CH2:4]
bonds: broken C2–C3, C4–H5; formed C1–H5
barrier: 233 ± 3 kJ/mol
reaction energy: +96 ± 3 kJ/mol

reactant: CC[C@@H](C)[C@:3](C)(C#[N:4])[N:2]=[CH2:1]
product: CCC(C)[C:3](C)=C=[NH:4].[CH:1]#[N:2]
bonds: broken C1–H5, N2–C3; formed N4–H5
barrier: 242 ± 3 kJ/mol
reaction energy: +118 ± 3 kJ/mol

reactant: CC[C@H:3]([C@:2](C)(C#N)N=[CH2:1])[CH3:4]
product: C/[C:2](C#N)=N\[CH3:1].CC[CH:3]=[CH2:4]
bonds: broken C2–C3, C4–H5; formed C1–H5
barrier: 256 ± 3 kJ/mol
reaction energy: +111 ± 3 kJ/mol

* * *

reactant: CO[CH:2]=[CH2:1].N[NH2:3]
product: CO[CH:2]([CH3:1])[NH:3]N
bonds: broken N3–H4; formed C1–H4, C2–N3
barrier: 214 ± 2 kJ/mol
reaction energy: -103 ± 2 kJ/mol

reactant: C=[CH:1]OC.N[NH2:2]
product: C=[C:1](OC)[NH:2]N.[H:3][H:4]
bonds: broken C1–H3, N2–H4; formed C1–N2, H3–H4
barrier: 341 ± 2 kJ/mol
reaction energy: +39 ± 2 kJ/mol

* * *

reactant: C=Cc1c[cH:2]c(Cl)c[cH:1]1.CN(C)[CH:4]=[CH2:3]
product: C=CC1=C[C@@H:2]2C(Cl)=C[C@H:1]1[CH2:3][C@@H:4]2N(C)C
bonds: formed C1–C3, C2–C4
barrier: 139 ± 4 kJ/mol
reaction energy: +15 ± 4 kJ/mol

* * *

reactant: C/[CH:1]=C(\Cl)[CH2:2][CH2:3][CH2:4]C
product: C[CH2:1]C(Cl)=[CH2:2].C[CH:4]=[CH2:3]
bonds: broken C2–C3, C4–H5; formed C1–H5
barrier: 251 ± 2 kJ/mol
reaction energy: +107 ± 2 kJ/mol

reactant: C/C=[C:1](\[Cl:2])[CH2:3]CCC
product: CC=[C:1]=[CH:3]CCC.[ClH:2]
bonds: broken C1–Cl2, C3–H4; formed Cl2–H4
barrier: 277 ± 2 kJ/mol
reaction energy: +132 ± 2 kJ/mol

* * *

reactant: Cl/[CH:1]=[CH:2]/[F:3]
product: Cl[C:1]#[CH:2].[FH:3]
bonds: broken C1–H4, C2–F3; formed F3–H4
barrier: 347 ± 1 kJ/mol
reaction energy: +123 ± 1 kJ/mol

reactant: F/[CH:2]=[CH:1]/[Cl:3]
product: F[C:2]#[CH:1].[ClH:3]
bonds: broken C1–Cl3, C2–H4; formed Cl3–H4
barrier: 394 ± 1 kJ/mol
reaction energy: +183 ± 1 kJ/mol

* * *

reactant: C=C(F)C(/C=[CH:1]/C)=C(\Cl)[OH:2]
product: C=C(F)/C(=C/[CH2:1]C)C(Cl)=[O:2]
bonds: broken O2–H3; formed C1–H3
barrier: 107 ± 3 kJ/mol
reaction energy: -60 ± 3 kJ/mol

reactant: C/C=C/C(C(F)=[CH2:1])=[C:2](\O)Cl
product: C/C=C/C1=C(F)[CH2:1][C:2]1(O)Cl
bonds: formed C1–C2
barrier: 168 ± 3 kJ/mol
reaction energy: +8 ± 3 kJ/mol

reactant: C=C(F)C(/C=[CH:1]/C)=[C:2](/O)Cl
product: C=C(F)C1=C[C@@H:1](C)[C@:2]1(O)Cl
bonds: formed C1–C2
barrier: 183 ± 3 kJ/mol
reaction energy: +14 ± 3 kJ/mol

reactant: C=C(F)C(/C=C/C)=[C:1](/[OH:2])[Cl:3]
product: C=C(F)C(/C=C/C)=[C:1]=[O:2].[ClH:3]
bonds: broken C1–Cl3, O2–H4; formed Cl3–H4
barrier: 211 ± 3 kJ/mol
reaction energy: +39 ± 3 kJ/mol

reactant: C/C=C/C(C(F)=[CH2:1])=C(/Cl)[OH:2]
product: C/C=C/C(C(Cl)=[O:2])=C(/F)[CH3:1]
bonds: broken O2–H3; formed C1–H3
barrier: 302 ± 3 kJ/mol
reaction energy: -71 ± 3 kJ/mol

reactant: C=C(F)C(/C=C/[CH3:1])=[C:2](/O)Cl
product: C=C(F)/C(=C\C=[CH2:1])[CH:2](O)Cl
bonds: broken C1–H3; formed C2–H3
barrier: 384 ± 3 kJ/mol
reaction energy: +5 ± 3 kJ/mol

* * *

reactant: [N-]=[N+:4]=[N:3][C:2](=O)/[CH:1]=C\Br
product: N#[N:4].O=[C:2]=[N:3]/[CH:1]=C\Br
bonds: broken C1–C2, N3–N4; formed C1–N3
barrier: 121 ± 2 kJ/mol
reaction energy: -236 ± 2 kJ/mol

reactant: O=[C:2](/[CH:1]=C\Br)[N:3]=[N+]=[N-:4]
product: O=[C:2]=[C:1]=CBr.[N+](=[N-:3])=[NH:4]
bonds: broken C1–H5, C2–N3; formed N4–H5
barrier: 259 ± 2 kJ/mol
reaction energy: +188 ± 2 kJ/mol

reactant: O=C(/C=[CH:1]\[Br:3])N=[N+]=[N-:2]
product: O=c1c[cH:1][n:2]([Br:3])nn1
bonds: broken C1–Br3; formed C1–N2, N2–Br3
barrier: 391 ± 9 kJ/mol
reaction energy: +89 ± 2 kJ/mol

* * *

reactant: C1=C[CH:4]=C[CH2:3]1.CC(=O)O[CH:1]=[CH2:2]
product: CC(=O)O[CH:1]([CH3:2])[CH:4]1C=C[CH:3]=C1
bonds: broken C3–H5; formed C1–C4, C2–H5
barrier: 149 ± 2 kJ/mol
reaction energy: -115 ± 2 kJ/mol

reactant: C1=[CH:3]C[CH:4]=C1.C=CO[C:1](C)=[O:2]
product: C=CO[C@:1]1(C)[O:2][C@H:3]2C=C[C@@H:4]1C2
bonds: formed C1–C4, O2–C3
barrier: 150 ± 2 kJ/mol
reaction energy: +20 ± 2 kJ/mol

reactant: C1=[CH:2]C[CH:3]=C1.C=COC(=O)[CH3:1]
product: C=COC(=O)[CH2:1][CH:2]1C=C[CH2:3]C1
bonds: broken C1–H4; formed C1–C2, H4–C3
barrier: 235 ± 2 kJ/mol
reaction energy: -77 ± 2 kJ/mol

* * *

reactant: COCC(N=C=[CH2:1])=[C:2]=CO
product: COCC(=N/C#[CH:1])/[CH:2]=C\O
bonds: broken C1–H3; formed C2–H3
barrier: 168 ± 3 kJ/mol
reaction energy: -67 ± 3 kJ/mol

reactant: C=C=NC(COC)=[C:1]=C[OH:2]
product: C=C=N/C(COC)=[CH:1]\C=[O:2]
bonds: broken O2–H3; formed C1–H3
barrier: 194 ± 3 kJ/mol
reaction energy: -111 ± 3 kJ/mol

reactant: C=[C:1]=NC(COC)=[C:2]=[CH:3]O
product: C=[C:1]1N=C(COC)[CH:2]=[C:3]1O
bonds: broken C3–H4; formed C1–C3, C2–H4
barrier: 262 ± 3 kJ/mol
reaction energy: -220 ± 3 kJ/mol